Calculated reactions and barriers (electronic energies, gas phase; products apart; closed-shell steps only; ±0.6 kcal/mol)

CC(=C=C=[CH:2][SiH3:3])C(C)=[O:1]>>CC1=C(C)[O:1][SiH2:3][CH2:2]C#C1
broken Si3–H4; formed O1–Si3, C2–H4
Ea = 57 kcal/mol   ΔE = -28 kcal/mol

CC(=C=C=C[SiH3])C([CH3:1])=[O:2]>>CC(=C=C=C[SiH3])C(=[CH2:1])[OH:2]
broken C1–H3; formed O2–H3
Ea = 69 kcal/mol   ΔE = 10 kcal/mol

NC(=O)[CH:2](C=[CH2:1])OC/[CH:3]=[CH:4]/C(F)F>>NC(=O)[C:2]1=C[CH2:1][CH:4](C(F)F)[CH2:3]CO1
broken C2–H5; formed C1–C4, C3–H5
Ea = 42 kcal/mol   ΔE = -28 kcal/mol

C[Si](C)(C)[CH:2](C=[CH2:1])[O:3][CH2:4]/C=C/CCl>>C[Si](C)(C)/[CH:2]=C\[CH3:1].ClC/C=C/[CH:4]=[O:3]
broken C2–O3, C4–H5; formed C1–H5
Ea = 52 kcal/mol   ΔE = -1 kcal/mol

C=C[CH:1](COC)[O:2][CH2:3]C=[CH2:4]>>C(=[CH2:3])[CH3:4].C=C[C:1](COC)=[O:2]
broken C1–H5, O2–C3; formed C4–H5
Ea = 44 kcal/mol   ΔE = -1 kcal/mol

C=CC(OC[CH:1]=[CH2:2])[CH2:3]OC>>C=C[C@@H]1OC[C@H:1]([CH3:2])[C@H:3]1OC
broken C3–H4; formed C1–C3, C2–H4
Ea = 90 kcal/mol   ΔE = -22 kcal/mol